Calculated reactions (gas phase, electronic energies; relative to separate molecules; closed-shell steps only; machine-learned potential, ±1 kcal/mol)

Reactant: CC1=CN(CF)O1.N=C1CCON1
Product: CC1(NC2=CCON2)CN(CF)O1
Barrier: 44 kcal/mol

---

Reactant: C#CC(=C=O)N1OO1.CC1=CC(=S)N(Br)S1
Product: C#C[C@@]1(N2OO2)C(=O)SC2=C[C@]1(C)SN2Br
Barrier: 35 kcal/mol

---

Reactant: C=C(S)C(C)F.Cn1occoo1
Product: C[C@@H](F)C(=S)C[C@H]1CON(C)OO1
Barrier: 28 kcal/mol